Calculated reactions, lowest barriers found (electronic energies, gas phase; machine-learned potential)

From C=C1OCCC(C)S1

| product | reaction energy (eV) | barrier (eV) |
|---|---|---|
| C=CCCOC(C)=S | +0.16 ± 0.03 | 2.17 ± 0.02 |
| C=CC(C)SC(C)=O | -0.38 ± 0.03 | 2.46 ± 0.02 |
| C=CC(C)SC(=C)O | +0.47 ± 0.02 | 3.22 ± 0.02 |
| CC1CCCC(=O)S1 | -1.14 ± 0.02 | 3.27 ± 0.09 |
| C=C(S)OC/C=C/C | +0.84 ± 0.02 | 3.28 ± 0.09 |
| C#CSC(C)CCO | +1.27 ± 0.02 | 3.38 ± 0.02 |
| C#COCCC(C)S | +1.81 ± 0.02 | 3.82 ± 0.03 |
| C=C1OCCCCS1 | +0.10 ± 0.02 | 3.91 ± 0.02 |

From C[C@@H]1OC=CO[C@]1(C)O

| product | reaction energy (eV) | barrier (eV) |
|---|---|---|
| CC(=O)C(C)OCC=O | +0.27 ± 0.02 | 1.87 ± 0.02 |
| CC(=O)C(C)O/C=C\O | +0.56 ± 0.02 | 2.18 ± 0.02 |
| C=CC(C)(O)OCC=O | +0.58 ± 0.02 | 2.72 ± 0.02 |
| C=C(O)C(C)OCC=O | +0.65 ± 0.02 | 2.73 ± 0.02 |